Substituent effects on [R]C1CO1 with formonitrile oxide, calculated (gas phase, no zero-point energy; relative to separate molecules; closed-shell steps only; lowest routes found; from a machine-learned potential, ±2 kJ/mol)

R = methoxymethyl: C#[N+][O-].COCC1CO1 → [CH]N1OCC(COC)O1

| R | barrier (kJ/mol) | reaction energy (kJ/mol) |
|---|---|---|
| difluoromethyl | 240 | 100 |
| methylthio | 244 | 96 |
| formyl | 251 | 107 |
| methyl | 254 | 93 |
| methoxymethyl | 263 | 105 |